Isomers by computed energy, kcal/mol (gas phase, no zero-point energy; best shapes found; machine-learned potential)

| isomer | energy |
|---|---|
| NS/C(=C\Br)C1=COC1 | 0.0 |
| NSC1=C(CO)C=C1Br | 25.5 ± 0.6 |
| NSC1=C2CO[C@H]2[C@@H]1Br | 29.2 ± 0.6 |

| isomer | energy |
|---|---|
| O=C=C1CCCC/C1=N/O | 0.0 |
| O=C[C@]12C[C@H]1CC/C2=N\O | 8.4 ± 0.7 |
| O=CC1=C(N=O)CCCC1 | 13.8 ± 0.7 |

| isomer | energy |
|---|---|
| C=[N+]=C1[BH-]2OC21CP | 0.0 |
| O=C1CP[NH+]2C[BH-]=C12 | 1.4 ± 0.6 |
| PCC1=C=NCBO1 | 7.5 ± 0.6 |
| O=C(CP)C1=NCB1 | 13.9 ± 0.6 |

| isomer | energy |
|---|---|
| C=C(C)C(=O)CC | 0.0 |
| C/C=C/C(=O)CC | 0.2 ± 0.3 |
| CCC1(O)C=C1C | 41.8 ± 0.3 |